Computed reactions and their energies (gas phase, no zero-point energy; relative to separate molecules; products apart, ions in contact; closed-shell steps only)

From C=C(F)OP(CC)CC

| product | reaction energy (eV) | kind |
|---|---|---|
| C/C=P/CC.CC(=O)F | +0.44 ± 0.03 |  |
| CCP(CC)CC(=O)F | -0.67 ± 0.03 | [1,3] shift of a group |
| C#COP(CC)CC.F | +1.66 ± 0.03 | loss of hydrogen fluoride |
| CCP1CCC(C)(F)O1 | -1.17 ± 0.03 |  |


From CC/C(C)=N/COC

| product | reaction energy (eV) | kind |
|---|---|---|
| C=NC(C)CC.C=O | +0.64 ± 0.02 | loss of formaldehyde |
| C=NC(=C)CC.CO | +0.88 ± 0.02 | loss of methanol |
| C=NC(C)(CC)OC | +0.05 ± 0.02 | [1,3] shift of a group |
| C=N/C(C)=C\C.CO | +0.78 ± 0.02 | loss of methanol |
| C.CC=C=NCOC | +1.28 ± 0.02 | loss of methane |


From COCC(N)(S)SC

| product | reaction energy (eV) | kind |
|---|---|---|
| COCC([NH3+])([S-])SC | +0.67 ± 0.02 | [1,3] hydrogen shift |
| COCC(N)=S.CS | +0.11 ± 0.02 | loss of methanethiol |
| CO/C=C(\N)S.CS | +0.81 ± 0.02 | loss of methanethiol |


From N[C@H]1OC[C@H](O)[C@@H]1Br

| product | reaction energy (eV) | kind |
|---|---|---|
| N=C[C@@H](Br)[C@@H](O)CO | +0.38 ± 0.02 |  |
| N[C@]1(Br)C[C@@H](O)CO1 | -0.33 ± 0.02 |  |
| [NH3+][C@H]1OC[C@H](O)[C-]1Br | +2.46 ± 0.02 | [1,3] hydrogen shift |
| N/C=C(\Br)C(O)CO | +0.34 ± 0.02 |  |
| N[C@H]1OC=C[C@@H]1Br.O | +0.36 ± 0.02 | loss of water |
| NC(CBr)OCC=O | +0.47 ± 0.02 |  |


From C=CC(N)OCl.ClC1=CN2NC12

| product | reaction energy (eV) | kind |
|---|---|---|
| C[C@H]([C@@H](N)OCl)[C@H]1C(Cl)=C2NN21 | +0.53 ± 0.04 | addition |
| N[C@H](CCN1[C@H]2C(Cl)=CN21)OCl | -0.94 ± 0.04 | addition |


From CCC1=[O+]C(COC)C=C1

| product | reaction energy (eV) | kind |
|---|---|---|
| C=O.CCc1ccc[o+]1C | +1.70 ± 0.02 | loss of formaldehyde |


From C=C(C)N1CP1.C=COC(C)Br

| product | reaction energy (eV) | kind |
|---|---|---|
| C=C(C[C@H](C)O[C@H](C)Br)N1CP1 | -1.05 ± 0.04 | addition |
| C=C(CCCOC(C)Br)N1CP1 | -0.89 ± 0.04 | addition |


From CNSC(F)C(C)=O

| product | reaction energy (eV) | kind |
|---|---|---|
| C/C(O)=C\F.CN=S | +2.05 ± 0.02 |  |
| CNS/C(F)=C(/C)O | +0.32 ± 0.02 | [1,3] hydrogen shift |
| C=C(O)C(F)SNC | +0.48 ± 0.02 | [1,3] hydrogen shift |


From C=C(F)C(Br)CC

| product | reaction energy (eV) | kind |
|---|---|---|
| CC/C=C(/F)CBr | +0.06 ± 0.02 | [1,3] shift of a group |
| Br.C=C(F)/C=C/C | +0.68 ± 0.02 | loss of hydrogen bromide |
| Br.C=C(F)/C=C\C | +0.80 ± 0.02 | loss of hydrogen bromide |
| C/C(F)=C/Br.C=C | +1.21 ± 0.02 | loss of ethylene |
| C=C=C(Br)CC.F | +1.15 ± 0.02 | loss of hydrogen fluoride |
| C#CC(Br)CC.F | +1.22 ± 0.02 | loss of hydrogen fluoride |


From C=CS/C(C=C)=C/C

| product | reaction energy (eV) | kind |
|---|---|---|
| CC=C=CCCC=S | +0.51 ± 0.02 | [3,3] sigmatropic shift |
| C=C=S.CC=C=CC | +1.52 ± 0.02 |  |


From C#CC12CN1S2.CS/N=C(/C)N

| product | reaction energy (eV) | kind |
|---|---|---|
| C=C(N(SC)C(C)=N)C12CN1S2 | -1.33 ± 0.04 | addition |


From O=CCC1C=C([O-])OC1=O

| product | reaction energy (eV) | kind |
|---|---|---|
| O=C1OC([O-])=C[C@]12C[C@H]2O | +0.63 ± 0.02 |  |
| O=C1OC([O-])=CC1/C=C/O | +0.53 ± 0.02 | [1,3] hydrogen shift |
| Cc1cc([O-])oc1OC=O | +0.68 ± 0.02 |  |